Calculated relative energies of isomers, kcal/mol (electronic energies, gas phase; best shapes found; from a machine-learned potential, ±0.6 kcal/mol)

isomer,energy
C=C(C(=O)Br)C(C)C,0
CC1=CO[C@H](Br)[C@H]1C,6
C=C1[C@H](C)CO[C@H]1Br,10
C/C(=C\Br)C(C)C=O,11
C/C(=C/Br)C(C)C=O,12
C[C@@]12C[C@@H]1CO[C@H]2Br,12
C=C(C)C(=C)C(O)Br,17